Calculated reaction energies (gas phase, no zero-point energy; reactants and products apart; ±0.7 kcal/mol)

reaction, reaction energy (kcal/mol)
BO.CS(=O)(=O)CN=C=S >> C[SH](=O)(CN=C=S)OBO  11.4
BO.CS(=O)(=O)CN=C=S >> BOS(C)(=O)(O)CN=C=S  44.0
BO.C[Si](C)(C)CN=C=S >> C[Si](C)(C)CN(BO)C=S  -44.4
BO.C[Si](C)(C)CN=C=S >> C[Si](C)(C)C/N=C/SBO  -32.8
BO.C[Si](C)(C)CN=C=S >> BOC(=S)NC[Si](C)(C)C  -7.9
BO.C[Si](C)(C)CN=C=S >> BO/C(S)=N\C[Si](C)(C)C  5.9
BO.N#CCCN=C=S >> N#CCCN(BO)C=S  -48.8
BO.N#CCCN=C=S >> N#CCC/N=C\SBO  -29.3
BO.N#CCCN=C=S >> OB/N=C1/CCN=C1S  -35.1
BO.N#CCCN=C=S >> BOC(=S)NCCC#N  -11.0
BO.N#CCCN=C=S >> N#CCC/N=C(/S)BO  -10.9
BO.N#CCCN=C=S >> BOC(=N)CCN=C=S  -4.0
FC(F)(F)OCN=C=S.NO >> NOC(=S)NCOC(F)(F)F  -21.0
FC(F)(F)OCN=C=S.NO >> NO/C(S)=N\COC(F)(F)F  -2.3
FC(F)(F)OCN=C=S.NO >> N=C=S.NOCOC(F)(F)F  -2.0
NO.S=C=NCc1ccncc1 >> ON/C(S)=N\Cc1ccncc1  -2.1
NO.S=C=NCc1ccncc1 >> ONC1CC(CN=C=S)=CC=N1  6.5
NO.S=C=NCc1ccncc1 >> NOC1CC(CN=C=S)=CC=N1  9.6
NO.S=C=NCCl >> NO/C(S)=N\CCl  -1.8